Calculated relative energies of isomers, kJ/mol (gas phase, no zero-point energy; best shapes found; ±3 kJ/mol)

C=C1CC(OC)=C(C)/C1=N/C  0
C=NC1=C(C)CC(OC)=C1C  15
C=NC1=C(C)C(OC)C=C1C  32